Computed reactions and their energies (gas phase, no zero-point energy; reactants and products apart; ±0.6 kcal/mol)

Reactant: CBNC.[SiH3]C1CC1
Product: C[BH-](C1CC1)[NH+](C)[SiH3]
Reaction energy: 1 kcal/mol

Reactant: CBNC.[SiH3]C1CC1
Product: CNB(C)C1([SiH3])CC1.[H][H]
Reaction energy: 2 kcal/mol

Reactant: CBNC.[SiH3]C1CC1
Product: CCC([SiH3])B(C)NC
Reaction energy: -38 kcal/mol

Reactant: CBNC.[SiH3]C1CC1
Product: CBNC[SiH2]C1CC1.[H][H]
Reaction energy: 7 kcal/mol